CC#CCS with 6 partners: lowest computed barriers found (gas phase, electronic energies; reactants and products apart; closed-shell steps only; from a machine-learned potential, ±0.5 kcal/mol)

- ozone → CC1=C(CS)OOO1 (barrier 6 kcal/mol, reaction energy -65 kcal/mol)
- N,N-dimethylvinylamine → CC#CCSC(C)N(C)C (barrier 18 kcal/mol, reaction energy -21 kcal/mol)
- hydrogen chloride → C/C=C(/Cl)CS (barrier 38 kcal/mol, reaction energy -29 kcal/mol)
- hydroxylamine → C/C(=C\CS)ON (barrier 48 kcal/mol, reaction energy -31 kcal/mol)
- water → C/C(O)=C\CS (barrier 55 kcal/mol, reaction energy -29 kcal/mol)
- trimethylphosphine → C.CC#CCSP(C)C (barrier 72 kcal/mol, reaction energy -14 kcal/mol)